[1,6] hydrogen shift, calculated (gas phase, electronic energies; closed-shell steps only; ±3 kJ/mol)

(reaction energy; kJ/mol)
C#CS/C=C(\O)CC | C=C=[S+]/C=C(\[O-])CC | 83
C=C=C(C)SC#CC | C#C/C(C)=[S+]\[C-]=C\C | 132
C=CS/C(C)=C(/C)C(C)C | C=C([C-](C)/[S+]=C\C)C(C)C | 118
CCCC#CC=C=NCO | CCC=C=C=C[C]NCO | 133
CC#CN=C=C(C)C1=CN1C | C=C([C]N=C=CC)C1=CN1C | 71